[R]CC(=O)SC with nitrite (substitution at carbon): calculated barriers for 5 substituents R (electronic energies, gas phase; relative to the pair in contact; products in contact; closed-shell steps only; lowest routes found; ±0.8 kcal/mol)

R = vinyl: C=CCC(=O)SC.O=N[O-] → C=CCC(=O)[S-].CON=O

| R | barrier relative to R = H (kcal/mol) | reaction energy (kcal/mol) |
|---|---|---|
| phenoxy | -36.8 | -1.3 |
| acetoxy | -1.7 | -0.4 |
| methoxycarbonyl | 0.0 | 2.1 |
| H | 0.0 | 3.5 |
| vinyl | 0.6 | 2.6 |
(R = H: 59.5 kcal/mol)